Calculated reactions, lowest barriers found (gas phase, electronic energies; relative to separate molecules; ±0.9 kcal/mol)

reaction, barrier, reaction energy (kcal/mol)
C=CC1=CC(=O)C=CC1=O.CNC >> C[NH+](C)C/C=C1\C=C([O-])C=CC1=O  14  9